Loss of hydrogen fluoride, calculated barrier and reaction energy (electronic energies, gas phase; reactants and products apart; closed-shell steps only; ±0.6 kcal/mol)

barrier, reaction energy in kcal/mol
- C/C(=C/N)CP.C[C@H](Cl)[C@@H](O)F → CC(C=N)CP.CC(Cl)C=O.F: 27, 14
- C=C1CN1C(C)(F)NC → C=C1CN1/C(C)=N\C.F: 34, 12
- CC(C)=CC(C)(N)F → CC(=N)C=C(C)C.F: 36, 13
- CC(C)=CC(C)(N)F → C=C(N)C=C(C)C.F: 39, 17
- N#COC1=CCN=CC1(O)F → F.N#COC1=CCN=CC1=O: 41, 5
- CCC(F)OCF → C/C=C/OCF.F: 57, 21
- CC[C@H](Br)[C@@](C)(F)CO → CC/C(Br)=C(/C)CO.F: 58, 17
- FC1(CS)CN1 → F.SCC1=NC1: 58, 21
- C=C(C)C(O)(F)CN → C=C(C)/C(O)=C\N.F: 59, 21
- C[C@H](F)C1=CCOC[C@@]1(C)F → C=C1COCC=C1C(C)F.F: 59, 14
- C[C@@](F)(Cl)[C@@](C)([SiH3])P → C=C(Cl)C(C)([SiH3])P.F: 60, 16
- CC=C=C(C)C(C)(F)Br → C=C(Br)C(C)=C=CC.F: 61, 15
- C[C@H](F)C1=CCOC[C@@]1(C)F → CC1=C(C(C)F)C=COC1.F: 63, 9
- C[C@H](C#CCO)[C@@H](F)CN → CC(C#CCO)/C=C/N.F: 64, 12
- NC1=CCC(F)(Cl)C1=S → F.NC1=CC=C(Cl)C1=S: 68, 17
- CCC=C=C(F)CC → CC=C=C=CCC.F: 69, 18
- C=C(F)C(=C)C(C)C → C#CC(=C)C(C)C.F: 74, 26